Calculated reactions (electronic energies, gas phase)

# CN/C(C)=C(/S)C#CS

| product | barrier (kcal/mol) | kind |
|---|---|---|
| C/[NH+]=C(\C)C(S)=C=C[S-] | 39 ± 1 | [1,2] hydrogen shift |
| C/N=C(\C)C(S)=C=CS | 40 ± 1 | [1,5] hydrogen shift |
| CC1NCC(S)=C=C1S | 81 ± 2 |  |


# C[C@@H]1OCC[C@@]1(O)C=S

| product | barrier (kcal/mol) | kind |
|---|---|---|
| C[C@@H]1OCC[C@H](S)C1=O | 33 ± 1 |  |
| C=COCC/C(O)=C/S | 36 ± 1 |  |
| CC1OCC=C1C=S.O | 70 ± 1 | loss of water |
| C=C[C@@](O)(C=S)[C@H](C)O | 84 ± 1 |  |
| CCOCCC(=O)C=S | 96 ± 1 |  |


# C#CC(C)/C(C)=N/C=S

| product | barrier (kcal/mol) | kind |
|---|---|---|
| C#CC(C)C(=C)/N=C\S | 28 ± 1 | [1,5] hydrogen shift |
| C#C[C@@H]1C[C@]1(C)/N=C\S | 43 ± 1 |  |